Calculated relative energies of isomers, kcal/mol (gas phase, no zero-point energy; best shapes found; ±0.6 kcal/mol)

COC(=O)CC(C)Cl  0.0
COC(=O)CCCCl  1.1
CO/C(O)=C/CCCl  28.6

CCC(C)S(=O)(=O)Cl  0.0
CC(Cl)CS(C)(=O)=O  2.8
CCC(Cl)S(C)(=O)=O  5.7
C=S(=O)(O)C(Cl)CC  51.6
CCC(Cl)=S(C)(=O)O  55.1
CS1(=O)(O)CCC1Cl  62.3